Lowest calculated barriers found (gas phase, no zero-point energy; reactants and products apart; closed-shell steps only)

CCPC#CN(C)C(C)(C)C

| product | barrier (kJ/mol) | reaction energy (kJ/mol) |
|---|---|---|
| C=C(C)C.CCPC=C=NC | 216 ± 3 | 41 ± 3 |
| CCPC1=[C-][N+]1(C)C(C)(C)C | 237 ± 3 | 190 ± 3 |
| C#CN(C)C(C)(C)C.CC=P | 332 ± 3 | 144 ± 3 |
| C.C=PC#CN(C)C(C)(C)C | 381 ± 9 | 80 ± 3 |
| CCPC#CNCC(C)(C)C | 452 ± 3 | -15 ± 3 |


CCC1=C(S)C(=S)CCS1

| product | barrier (kJ/mol) | reaction energy (kJ/mol) |
|---|---|---|
| CCC12SCCC(S)=C1S2 | 127 ± 3 | 104 ± 3 |
| CCC1=C2SSC2CCS1 | 267 ± 9 | 25 ± 3 |
| C.C=C1SCCC(=S)C1=S | 310 ± 3 | 132 ± 3 |
| CCC(=S)/C(S)=C1\CCS1 | 314 ± 9 | 85 ± 3 |
| C/C=C1/SCCC(S)=C1S | 324 ± 3 | 52 ± 3 |


C=C(C=O)OC.C=C(C=O)SC

| product | barrier (kJ/mol) | reaction energy (kJ/mol) |
|---|---|---|
| COC1(C=O)COC=C(SC)C1 | 128 ± 4 | -88 ± 4 |
| COC(C)(C=O)CC(=C=O)SC | 174 ± 4 | -72 ± 4 |
| C=C(SC)C(O)CC(=C=O)OC | 181 ± 4 | -1 ± 4 |
| CCC(C=O)(CC(=S)C=O)OC | 317 ± 9 | -78 ± 4 |


C=N[C@@]1(O)C=C[C@]12CCCO2

| product | barrier (kJ/mol) | reaction energy (kJ/mol) |
|---|---|---|
| C=N/C(O)=C\C=C1/CCCO1 | 105 ± 3 | -64 ± 3 |
| C=N.O=C1C=CC12CCCO2 | 169 ± 3 | 47 ± 3 |
| C=N/C(O)=C/C=C1/CCCO1 | 184 ± 9 | -79 ± 3 |
| C#N.OC1=CCC12CCCO2 | 203 ± 3 | 20 ± 3 |
| C=NC(=O)/C=C\C1CCCO1 | 308 ± 3 | -80 ± 3 |


CN(CC=O)N=C=S

| product | barrier (kJ/mol) | reaction energy (kJ/mol) |
|---|---|---|
| C/N=C/C=O.N#CS | 136 ± 2 | -24 ± 2 |
| C=NCC=O.N#CS | 148 ± 2 | -5 ± 2 |
| C/N=C\C=O.N#CS | 151 ± 2 | 4 ± 2 |
| CN(/C=C/O)N=C=S | 287 ± 2 | 36 ± 2 |


C[C@@H]1O[C@@H](ON)[C@@]1(C)PN

| product | barrier (kJ/mol) | reaction energy (kJ/mol) |
|---|---|---|
| C/C(=C/ON)PN.CC=O | 212 ± 3 | 54 ± 3 |
| C/C=C(\C)PN.NOC=O | 217 ± 3 | -16 ± 3 |
| C[C@H]1[C@H](ON)O[C@H]1C.N=P | 372 ± 3 | 141 ± 3 |


CCC#COC(C)P

| product | barrier (kJ/mol) | reaction energy (kJ/mol) |
|---|---|---|
| CC=P.CCC=C=O | 107 ± 2 | -62 ± 2 |
| C=CP.CCC=C=O | 134 ± 2 | -51 ± 2 |
| CC=P.CCC#CO | 224 ± 2 | 62 ± 2 |
| C=CP.CCC#CO | 246 ± 2 | 73 ± 2 |


C/C(S)=C\P.NC1=NCNO1

| product | barrier (kJ/mol) | reaction energy (kJ/mol) |
|---|---|---|
| C[C@@](S)(CP)[C@@]1(N)N=CNO1 | 187 ± 3 | -71 ± 3 |
| CC(=S)[C@@H](P)N1CNO[C@H]1N | 202 ± 3 | 8 ± 3 |